Ring opening, calculated reaction energy (gas phase, electronic energies; closed-shell steps only)

(reaction energy; kcal/mol)
- CC1=C(N)C(=S)[C@H]2O[C@@H]12 → Cc1cocc([S-])c1=[NH2+]: -21 ± 1
- C=CC1(C)CNB1S → C=C/C(C)=[B-](/S)[NH+]=C: 27 ± 1
- C[SiH2]C#CC1=C(O)NC1 → C=C(C#C[SiH2]C)C(=N)O: -24 ± 1
- C=C1C=CC1(O)O → C=C=CC=C(O)O: -4 ± 1
- O=C1C#C/C(=[NH+]/[S-])O1 → O=C=C=C=C([O-])[NH+]=S: -34 ± 2
- O=C1OCC=C2SC12 → C=CC1=[S+]C1C(=O)[O-]: 23 ± 1
- CCC#CC1(N)C=CO1 → CCC#C/C(N)=C\C=O: -32 ± 1
- OC1=C2N=CC2CC=N1 → OC1=C=N/C=C\C/C=N\1: 14 ± 1
- CN1C=C(F)C1(N)Br → C/N=C/C(F)=C(/N)Br: -19 ± 1
- CC1OC(N)=C1N → C/C=C(\N)C(N)=O: -43 ± 1
- CC(N)SN(F)N1C=CC1 → C=C/C=N/N(F)SC(C)N: -19 ± 1
- C1NC2=C(C2)O1 → C=C1[C]NCO1: -40 ± 1
- COC1=CC(F)C=C=C1 → C#C/C=C(\C=C\F)OC: -14 ± 1
- CC1=N[C@H]2ON[C@@]12PCl → CC1=[N+]=CC1(N[O-])PCl: 30 ± 2